Lowest calculated barriers found (electronic energies, gas phase; products apart; ±0.03 eV)

reaction, barrier, reaction energy (eV)
CC(C)C(F)(CN)SC#N>>CC(C)=C(F)CN.N=C=S  1.98  0.69
CC(C)C(F)(CN)SC#N>>CC(C)/C(F)=C/N.N=C=S  2.07  0.57
CC(C)C(F)(CN)SC#N>>CC(C)C1(F)CNC(=N)S1  2.40  -0.62
CC(C)C(F)(CN)SC#N>>CC(C)=C(CN)SC#N.F  2.67  0.60
CC(C)C(F)(CN)SC#N>>CC(C)C(=S)CN.N#CF  3.39  1.73